[1,5] hydrogen shift, calculated (gas phase, no zero-point energy; closed-shell steps only; from a machine-learned potential)

(reaction energy; eV)
C=NC(C)=C=C=C(C)Br>>C=NC(C)C#CC(=C)Br  -0.06 ± 0.03
CCN(O)CC=C=N>>CC[N+](=O)C/C=C/[NH-]  0.92 ± 0.09
NCC1=C(CN)C(Cl)C=C1>>NCC1=CC=C(Cl)C1CN  -0.04 ± 0.03
CCC/C(Cl)=C\C=O>>CC/C=C(Cl)\C=C/O  0.29 ± 0.02
N/N=C\C=O>>N=N/C=C\O  0.35 ± 0.02
N/N=C\B(O)O>>[NH3+]/N=C\B([O-])O  1.58 ± 0.02
CC(C)=C1C(=N)N(C)N1C>>C=C(C)C1=C(N)N(C)N1C  0.60 ± 0.03
N#CC(=O)OC1=CN2NC=C12>>N#CC(=O)OC1=C2C=NN2C1  -0.14 ± 0.03
CC(=O)N/C=N/N>>C=C([O-])/[NH+]=C\NN  1.55 ± 0.02
B/C=C/C(=C\CC)CC>>BC/C=C(\C=C\C)CC  0.09 ± 0.03